Computed reactant, transition state and product (gas phase, no zero-point energy; ±0.6 kcal/mol)

C#CN(N)CC(Cl)CC → C=C(Cl)CC.C=C=NN

20
reactant, positions in Å
C -2.412 2.089 0.377
C -2.115 0.960 0.067
N -1.795 -0.292 -0.316
N -2.510 -1.357 0.300
C -0.387 -0.567 -0.554
C 0.557 -0.189 0.577
Cl 0.151 -1.140 2.050
C 2.019 -0.414 0.230
C 2.529 0.548 -0.839
H -2.693 3.079 0.635
H -2.516 -1.227 1.308
H -3.462 -1.301 -0.034
H -0.309 -1.630 -0.773
H -0.088 -0.000 -1.437
H 0.388 0.849 0.861
H 2.603 -0.287 1.141
H 2.152 -1.450 -0.087
H 3.599 0.412 -0.987
H 2.363 1.582 -0.540
H 2.044 0.392 -1.801

20
transition state, 50 kcal/mol above the reactant
C -1.085 1.551 0.728
C -1.966 0.760 0.170
N -1.787 -0.455 -0.303
N -2.708 -1.486 0.028
C -0.308 -0.990 -0.467
C 0.619 -0.547 0.552
Cl 0.472 -1.377 2.081
C 1.987 0.005 0.269
C 2.027 1.027 -0.860
H -1.035 2.625 0.771
H -3.132 -1.262 0.920
H -3.439 -1.468 -0.672
H -0.498 -2.058 -0.430
H 0.005 -0.672 -1.457
H -0.199 0.905 1.071
H 2.371 0.456 1.185
H 2.661 -0.827 0.035
H 3.043 1.398 -0.988
H 1.375 1.871 -0.644
H 1.714 0.598 -1.811

20
product, 0 kcal/mol relative to the reactant
C -1.120 1.725 1.113
C -1.894 1.042 0.305
N -2.589 0.467 -0.528
N -3.275 -0.709 -0.177
C 0.112 -1.397 -0.394
C 1.121 -1.128 0.427
Cl 1.189 -1.914 1.984
C 2.259 -0.185 0.195
C 2.187 0.561 -1.128
H -1.513 2.562 1.668
H -3.544 -0.696 0.801
H -4.101 -0.752 -0.754
H -0.677 -2.082 -0.125
H 0.052 -0.904 -1.352
H -0.088 1.435 1.245
H 2.289 0.522 1.028
H 3.189 -0.754 0.261
H 3.037 1.233 -1.222
H 1.276 1.156 -1.195
H 2.206 -0.127 -1.971

Bond lengths, start to saddle to product (Å; atoms in order): N3–C5 1.46, 1.58, 3.28; C6–H15 1.09, 1.74, 2.95; C1–H15 3.10, 1.15, 1.08